Isomers, calculated energies in kcal/mol (gas phase, electronic energies; best shapes found; from a machine-learned potential, ±0.6 kcal/mol)

isomer,energy
C[C@@]12CO[C@@H](C[C@H]1O)C2,0.0
C[C@]1(CO)C=CC[C@H]1O,4.1
C[C@]12CO[C@H]1CC[C@H]2O,11.6
C/C(=C\CCC=O)CO,13.1
C/C=C\C(C)(C=O)CO,13.3
CC(/C=C\CC=O)CO,13.8
C=CCC(C)(C=O)CO,15.2

---

isomer,energy
C=C(N)C(=C)N(C)C,0.0
C=C1N(C)CC1(C)N,2.9
CN(C)C1=C(N)CC1,9.7
C=C(N)[C-](C)[N+](=C)C,27.4
C=C([NH-])C(C)=[N+](C)C,35.3

---

isomer,energy
CC=C=CCC(C)=O,0.0
CC(=O)C(C)C1=CC1,19.5
C=C(O)C(C)C1=CC1,30.9
CC1=C2C[C@H]2O[C@H]1C,38.0
C[C@H]1C2(C=C2)[C@@]1(C)O,50.6

---

isomer,energy
CON/C=C\CNC=O,0.0
CO/N=C/C1CNCO1,5.8
C=NCC(O)/C=N/OC,12.4
CON=C=CCNCO,29.3

---

isomer,energy
NC1CCNN1C(=O)F,0.0
CCNN(C=N)C(=O)F,7.8
N=CCCNNC(=O)F,9.4
N=CCCN/N=C(\O)F,23.7

---

isomer,energy
CC(C)/C(F)=C\C=O,0.0
CC(C)=C(F)/C=C\O,4.1
C[C@H]1C[C@]1(F)/C=C\O,18.0
C/C=C(F)/C=C\OC,21.3
CC(C)C1(F)C=CO1,21.7
CC(C)C(F)=C=CO,25.5

---

isomer,energy
CC(Cl)C(=N)N,0.0
CC(Cl)=C(N)N,7.9
C=CC(N)(N)Cl,13.2

---

isomer,energy
CCc1oc(S)nc1C,0.0
Cc1ncoc1C(C)S,1.6
C/C=C1\OC(S)N=C1C,12.6
CCC(=O)/C(C)=N\C=S,19.9
C/C=C(O)/C(C)=N\C=S,23.8
C/C=C1\OC([S-])[NH+]=C1C,36.1
C/C=C1\O[C@H]2SN2[C@@H]1C,37.6

---

isomer,energy
C[C@H]1C[C@H](N)O[C@@H]1O,0.0
CCCCNOC=O,36.7
C[C@H]1CCNO[C@@H]1O,37.5
CC(C=O)CCNO,47.1
C/C(=C\O)CCNO,54.8
CC1CC[NH+]([O-])C1O,56.7

---

isomer,energy
C=C=C(SCN)C(=O)Br,0.0
NCSCC#CC(=O)Br,6.3
NCSCC(Br)=C=C=O,11.6
NCSC=C=C=C(O)Br,29.4